Easiest reactions found, calculated (electronic energies, gas phase; reactants and products apart; ±0.8 kcal/mol)

# C=CC(O)C=C.CC12OCP1O2
→ C=C[C@@H](O)[C@H]1CP1C(C)=O.C=O: barrier 54 kcal/mol   reaction energy -14 kcal/mol

# C=C(CCC(C)(O)F)NCO
→ C=O.CC(=N)CCC(C)(O)F: barrier 36 kcal/mol   reaction energy 15 kcal/mol
→ C=NC(=C)CCC(C)(O)F.O: barrier 61 kcal/mol   reaction energy 15 kcal/mol
→ C=C(C/C=C(/C)F)NCO.O: barrier 77 kcal/mol   reaction energy 22 kcal/mol
→ C=C([CH-]CC(C)(O)F)[NH2+]CO: barrier 80 kcal/mol   reaction energy 56 kcal/mol
→ C[C@@](O)(F)CC[C@H]1COCN1: barrier 83 kcal/mol   reaction energy -5 kcal/mol
→ C=C(CC)NCO.CC(=O)F: barrier 89 kcal/mol   reaction energy 6 kcal/mol
→ C.C=C(CCC(=O)F)NCO: barrier 90 kcal/mol   reaction energy 4 kcal/mol

# N=C=C(N)OO.O=C(F)/C=C\F
→ N=C(OO)C(=N)C(O)(F)/C=C\F: barrier 13 kcal/mol   reaction energy -32 kcal/mol
→ N#C[C@@](N)(OO)[C@@](O)(F)/C=C\F: barrier 16 kcal/mol   reaction energy -31 kcal/mol
→ N=C=C(NC(O)(F)/C=C\F)OO: barrier 41 kcal/mol   reaction energy -5 kcal/mol